Isomers by computed energy, kJ/mol (electronic energies, gas phase; best shapes found)

isomer,energy
CC(=O)[C@H](CN)[C@H](C)N=C=O,0
C[C@H]1O[C@@]12CNC(=O)N[C@H]2C,20 ± 3
C=C[C@@](O)(CN)[C@H](C)N=C=O,51 ± 3
C[C@H]1O[C@]1(CN)[C@H](C)N=C=O,97 ± 3

---

isomer,energy
C=C(O)C(C)=O,0
C/C(O)=C\C=O,18 ± 1
C=C(O)CC=O,46 ± 1
CC(=O)C1CO1,94 ± 1
C=C(O)C1CO1,133 ± 1
C=[O+][CH-]C(=C)O,305 ± 1

---

isomer,energy
N#CCN,0
N=CC=N,60 ± 1
[C-]#[N+]CN,81 ± 1
NC1=NC1,125 ± 1

---

isomer,energy
CC(=O)CSS,0
CC(C=O)SS,17 ± 2
C=C(CO)SS,70 ± 2
COC(C)=S=S,88 ± 2
CC1(SS)CO1,102 ± 2
CC1(S)COS1,154 ± 2
CC1([SH]=S)CO1,194 ± 2